Isomers, calculated energies in kJ/mol (gas phase, no zero-point energy; best shapes found; machine-learned potential)

C[C@@]12CNP(C[C@@H]1O)C2  0
CC1CNP(CC=O)C1  32 ± 3
C=NP1C[C@@H](C)[C@@H](O)C1  63 ± 3

C#C/C=C(/CO)NCO  0
C=CC1OC/C1=N\CO  11 ± 3
C=C=C/C(CO)=N/CO  12 ± 3
CC1=CC1(CO)/N=C/O  28 ± 3

CN1SC[C@@H]2CC[C@@]21CF  0
C=C/C=C(\CF)N(C)SC  41 ± 3
C=CC/C(=C/F)N(C)SC  63 ± 3
CSN(C)C1(CF)C=CC1  96 ± 3

C=C1SCCC1(C)C  0
CC1=C(C)CSCC1  7 ± 2
C=C(C)C1(C)CCS1  75 ± 2
C=C(C)C(=C)CCS  79 ± 2
CC(C)=C(C)CC=S  83 ± 2

CCC(O)(CC)C(O)=S  0
CCC(=O)C(O)(S)CC  13 ± 3
CC[C@@]1(O)CC[C@]1(O)S  71 ± 3

C=NC1=C(C)C(=O)CCC1F  0
C=C1C(=O)CCC(F)/C1=N/C  27 ± 3
C=[NH+][C-]1C(=C)C(=O)CCC1F  116 ± 3

CCC(=S)/C(C)=N\O  0
C/C=C(S)\C(C)=N/O  4 ± 2
C=C(NO)C(=S)CC  40 ± 2
CCC([S-])C(C)=[N+]=O  168 ± 9

C=C(F)C(N)CO  0
C[C@@]1(F)N[C@@H]1CO  31 ± 2
C/C(F)=[NH+]\[CH-]CO  156 ± 2

CNC(C)(C)C(=N)O  0
COC(=N)C(C)(C)N  17 ± 2
COC1(N)NC1(C)C  113 ± 2

CC(F)(S)CC#N  0
CC(F)(C#N)CS  17 ± 2
CC1(F)CSC1=N  37 ± 2
CC1(F)[C]NSC1  181 ± 2